Loss of hydrogen chloride, calculated reaction energy (gas phase, electronic energies; relative to the pair in contact; products in contact; closed-shell steps only; machine-learned potential, ±0.02 eV)

(reaction energy; eV)
- CC(=N)OC(C)=O.[Cl-] → CC#N.CC(=O)[O-].Cl: 0.30
- CC(=N)S(C)=O.[Cl-] → CC#N.CS[O-].Cl: 1.02
- C#CC(C)=N.[Cl-] → CC#N.Cl.[C-]#C: 1.92
- CC(=N)C(F)F.[Cl-] → CC#N.Cl.F[CH-]F: 2.89